Computed reactions, easiest found (electronic energies, gas phase; products apart; closed-shell steps only; machine-learned potential)

reaction, barrier, reaction energy (kcal/mol)
C=C(C)/N=C(/COC)NO >> COCC1(NO)CC(C)=N1  40.8 ± 0.7  +5.6 ± 0.7
C=C(C)/N=C(/COC)NO >> COCC(=N)/N=C(/C)CO  55.0 ± 2.1  -39.5 ± 0.7
C=C(C)/N=C(/COC)NO >> COCC1=NC(C)CON1  57.3 ± 2.1  -9.6 ± 0.7
C=C(C)/N=C(/COC)NO >> C=C(C)NC(=C)NO.C=O  60.2 ± 0.7  +16.4 ± 0.7
[BH3-]C1C=CNC1=[NH2+] >> B[C@H]1C=CN[C@@H]1N  19.2 ± 0.5  +12.8 ± 0.5
[BH3-]C1C=CNC1=[NH2+] >> BC1(N)CC=CN1  21.3 ± 0.5  +9.9 ± 0.5
[BH3-]C1C=CNC1=[NH2+] >> NC12[BH2-][NH+]1CC=C2  44.0 ± 0.5  -6.7 ± 0.5
NC1OC=C=NC1=C=O >> N#CC=O.NC=C=C=O  10.8 ± 0.6  -31.7 ± 0.6
NC1OC=C=NC1=C=O >> N=COC=C=NC=C=O  31.4 ± 0.6  -20.1 ± 0.7
CC1=C=C(S)N=C(C)O1 >> CC#C/C(S)=N\C(C)=O  8.9 ± 0.6  -15.9 ± 0.7
CC1=C=C(S)N=C(C)O1 >> CC#CC(=S)NC(C)=O  31.6 ± 0.7  -27.0 ± 0.7
CC1=C=C(S)N=C(C)O1 >> CC#N.CC(=O)C#CS  32.1 ± 0.7  -2.8 ± 0.7
CC1=C=C(S)N=C(C)O1 >> C=C1N=C(S)C=C(C)O1  72.1 ± 0.6  -34.4 ± 0.6